Hydrogen shift, calculated reaction energy and barrier (electronic energies, gas phase; closed-shell steps only; machine-learned potential)

(reaction energy, barrier; kcal/mol)
- OC1=C=NCC1 → OC1C#[N+][CH-]C1: 4.2 ± 2.0, 57.4 ± 2.0
- C[C@@H]1N[C@H](C)C(=S)[C@@]1(C)[SiH3] → CC1=[NH+][C@H](C)[C@H]([S-])[C@@]1(C)[SiH3]: 20.6 ± 0.8, 58.5 ± 0.7
- CN1CC=C=C(O)C1 → C[NH+]1CC#C[C-](O)C1: 60.3 ± 0.6, 71.9 ± 0.7
- CCC1(N)CCNC1 → CCC1(N)[CH-]C[NH2+]C1: 67.2 ± 0.6, 73.2 ± 0.6
- OC(O)C1=NOCC1 → OC(O)C1=CC[OH+][N-]1: 60.1 ± 0.6, 74.3 ± 0.6
- C=C=C1O[C@@H]2C[C@H]1CN2 → C=C=C1O[C@@H]2[CH-][C@H]1C[NH2+]2: 63.6 ± 0.6, 76.3 ± 0.6
- CN[C@@H]1N[C@H](C)O[C@@H]1C → CN[C@@H]1[NH2+][C@H](C)O[C-]1C: 70.9 ± 0.7, 82.8 ± 0.7